Loss of methanol, calculated barrier and reaction energy (gas phase, electronic energies; products apart, ions in contact; closed-shell steps only; from a machine-learned potential)

(barrier, reaction energy; eV)
CO/C(S)=C(\C)C=O → CC(=C=S)C=O.CO: 1.69 ± 0.02, +0.84 ± 0.02
C=NC(C)(C/C=C(/C)O)OC → CC(=O)C1CN=C(C)C1.CO: 1.57 ± 0.04, -0.47 ± 0.03
C#CC(=C)C(C)(C)OC → C#CC(=C)C(=C)C.CO: 3.01 ± 0.02, +0.65 ± 0.02
CON([C@@H](C)O)[C@@H](C)CN → C/C(O)=N/C(C)CN.CO: 2.78 ± 0.03, -1.48 ± 0.03
COC(=O)/C=C\[O-] → CO.O=C=C=C[O-]: 2.10 ± 0.01, +1.06 ± 0.01
COC(N)(C#CCl)C=O → CO.N=C(C#CCl)C=O: 2.37 ± 0.03, +0.58 ± 0.03
COC([O-])(O)OCC(F)(F)F → CO.O=C([O-])OCC(F)(F)F: 2.99 ± 0.03, -1.21 ± 0.03
COC1NCC=C1S → CO.Sc1cc[nH]c1: 2.31 ± 0.02, -0.19 ± 0.02
COC1NCC=C1S → CO.SC1=CCN=C1: 2.09 ± 0.02, +0.35 ± 0.02
CC[Si@@H](O)[C@@H](C)CO → C=C[SiH](O)CC.CO: 3.64 ± 0.03, +1.14 ± 0.02
CON(C)C(C)(C)CO → C=NC(C)(C)CO.CO: 2.53 ± 0.03, -0.74 ± 0.03
CC[C@@](S)(OC)[C@H](Cl)Br → CCC(=S)C(Cl)Br.CO: 1.87 ± 0.03, +0.60 ± 0.03